Easiest reactions found, calculated (gas phase, no zero-point energy; relative to separate molecules; products apart, ions in contact; closed-shell steps only; machine-learned potential)

Reactant: C=C(N)PF
Product: C/C(N)=P/F
Barrier: 186 ± 2 kJ/mol
Reaction energy: -38 ± 1 kJ/mol

Reactant: C=C(N)PF
Product: NC1CP1F
Barrier: 238 ± 9 kJ/mol
Reaction energy: 7 ± 2 kJ/mol

Reactant: C=C(N)PF
Product: C=C([NH3+])[P-]F
Barrier: 243 ± 2 kJ/mol
Reaction energy: 187 ± 2 kJ/mol

Reactant: C=C(N)PF
Product: CC(=N)PF
Barrier: 268 ± 1 kJ/mol
Reaction energy: -7 ± 2 kJ/mol

Reactant: C=C(N)PF
Product: C#CN.FP
Barrier: 303 ± 2 kJ/mol
Reaction energy: 205 ± 2 kJ/mol

Reactant: C=C(N)PF
Product: NC(=P)CF
Barrier: 312 ± 1 kJ/mol
Reaction energy: 81 ± 1 kJ/mol

Reactant: CC1CN=C(C=S)CO1
Product: CC1CNC(=C=S)CO1
Barrier: 266 ± 9 kJ/mol
Reaction energy: 54 ± 3 kJ/mol

Reactant: CC1CN=C(C=S)CO1
Product: CC1C=N/C(=C/S)CO1
Barrier: 280 ± 3 kJ/mol
Reaction energy: 8 ± 3 kJ/mol

Reactant: CC1CN=C(C=S)CO1
Product: C/C=C/N=C(/C=S)CO
Barrier: 286 ± 3 kJ/mol
Reaction energy: 50 ± 3 kJ/mol

Reactant: CC1CN=C(C=S)CO1
Product: CC1C=N/C(=C/[S-])C[OH+]1
Barrier: 296 ± 3 kJ/mol
Reaction energy: 226 ± 3 kJ/mol

Reactant: CC1CN=C(C=S)CO1
Product: C=CC/N=C(/C=S)CO
Barrier: 303 ± 3 kJ/mol
Reaction energy: 85 ± 3 kJ/mol

Reactant: C=C(O)N(F)Br
Product: F.O=C1CN1Br
Barrier: 90 ± 9 kJ/mol
Reaction energy: -100 ± 2 kJ/mol

Reactant: C=C(O)N(F)Br
Product: O/C(CBr)=N/F
Barrier: 113 ± 9 kJ/mol
Reaction energy: -151 ± 2 kJ/mol

Reactant: C=C(O)N(F)Br
Product: O/C(CF)=N\Br
Barrier: 129 ± 9 kJ/mol
Reaction energy: -254 ± 2 kJ/mol

Reactant: C=C(O)N(F)Br
Product: OC1(F)CN1Br
Barrier: 163 ± 9 kJ/mol
Reaction energy: -153 ± 2 kJ/mol

Reactant: C=C(O)N(F)Br
Product: CC(=O)N(F)Br
Barrier: 233 ± 2 kJ/mol
Reaction energy: -75 ± 2 kJ/mol

Reactant: O=C1CNCCC1(Cl)C#CO
Product: O=C=C=C1CCNCC1(O)Cl
Barrier: 132 ± 3 kJ/mol
Reaction energy: -53 ± 3 kJ/mol

Reactant: O=C1CNCCC1(Cl)C#CO
Product: Cl.O=C=C=C1CCNCC1=O
Barrier: 163 ± 3 kJ/mol
Reaction energy: -13 ± 3 kJ/mol

Reactant: O=C1CNCCC1(Cl)C#CO
Product: O=C1CN2CCC1(Cl)/C2=C\O
Barrier: 271 ± 9 kJ/mol
Reaction energy: -110 ± 3 kJ/mol

Reactant: O=C1CNCCC1(Cl)C#CO
Product: OC#C[C@@]1(Cl)CCN2C[C@@]21O
Barrier: 273 ± 3 kJ/mol
Reaction energy: 80 ± 3 kJ/mol

Reactant: C[C@@H]1O[C@]1(F)S.Cc1cc(=N)cns1
Product: C[C@@H]1O[C@]1(F)[S-].Cc1cc(=[NH2+])cns1
Barrier: 7 ± 4 kJ/mol
Reaction energy: -6 ± 4 kJ/mol

Reactant: C[C@@H]1O[C@]1(F)S.Cc1cc(=N)cns1
Product: C/C(=C/C=N)S/N=C\S[C@@]1(F)O[C@H]1C
Barrier: 352 ± 4 kJ/mol
Reaction energy: 25 ± 4 kJ/mol

Reactant: CCSSC(N)C=O
Product: CCSS[C@@H]1N[C@H]1O
Barrier: 264 ± 2 kJ/mol
Reaction energy: 79 ± 2 kJ/mol

Reactant: CCSSC(N)C=O
Product: CCSS/C(N)=C\O
Barrier: 274 ± 2 kJ/mol
Reaction energy: 12 ± 2 kJ/mol

Reactant: CCSSC(N)C=O
Product: CC=S.NC(S)C=O
Barrier: 317 ± 9 kJ/mol
Reaction energy: 111 ± 2 kJ/mol